Isomers by computed energy, kcal/mol (gas phase, electronic energies; best shapes found; ±0.7 kcal/mol)

isomer,energy
C#CC1(F)NCCO1,0
C#C/C(F)=N\CCO,7
C=C=C(F)/N=C/CO,10
C=NC(F)=C=CCO,14
OCCN=C=C=CF,19

---

isomer,energy
C=C(C)[SiH2]O[Si](C)(C)CC,0
C[C@@H]1C[C@H]([Si](C)(C)C)O[SiH2]1,28
C[C@@H]1C[C@@H]([Si](C)(C)C)O[SiH2]1,28
CC1CC[Si](C)(C)CO[SiH2]1,31
C=C(C[Si](C)(C)C)[SiH2]OC,41
C=C(C)[SiH2]OC[Si](C)(C)C,43

---

isomer,energy
C[SiH](O)C#N,0
CO[SiH2]C#N,26
CO[SiH]1C=N1,57
[C]1NCO[SiH2]1,75

---

isomer,energy
CCC1=COCNC1(C)O,0
CC/C(=C/OCN)C(C)=O,6
C=N[C@@](C)(O)[C@H](C=O)CC,6
C=NC(C)(O)/C(=C\O)CC,12

---

isomer,energy
CC/C=C/O[SiH2]c1ccc(F)cc1,0
C=CCCO[SiH2]c1ccc(F)cc1,3
Fc1ccc([SiH2]OCC2CC2)cc1,9

---

isomer,energy
Clc1ccc([SiH2]OCBr)cc1,0
ClC1=C[C@@H]2[C@H](Br)O[SiH2][C@H]2C=C1,21
ClC1=C[C@@H]2C(=CC1)[Si@H]2OCBr,54
ClC1=CC=C=CC1[SiH2]OCBr,78